Isomers by computed energy, eV (gas phase, electronic energies; best shapes found; ±0.03 eV)

| isomer | energy |
|---|---|
| C=NC1=NC(CBr)CC1 | 0.00 |
| C=NC(=C)/N=C(/C)CBr | 0.86 |
| C=NC(=C)NC(=C)CBr | 1.01 |
| C=[NH+]C(=C)[N-]C(=C)CBr | 2.41 |

| isomer | energy |
|---|---|
| C=NCC(C)/C(C)=N/S | 0.00 |
| C=C1C(C)CN(C)N1S | 0.74 |
| C=C1C(C)C[NH+](C)N1[S-] | 1.52 |
| C=C1[C-](C)C[NH+](C)N1S | 3.24 |

| isomer | energy |
|---|---|
| C=C(C)/C=C/CN=N | 0.00 |
| C=C(C)[C@@H]1N=N[C@@H]1C | 0.20 |
| C=C(C)[C@@H]1NN2C[C@H]12 | 1.25 |
| CC(C)=CNN1C=C1 | 2.53 |

| isomer | energy |
|---|---|
| C[C@@H]1C[C@@H]2C=C[C@H]1C(=O)C2 | 0.00 |
| C=CCC1CC=CC(=O)C1 | 0.57 |
| C=CC[C@@]12CC[C@@H]1C(=O)C2 | 1.89 |

| isomer | energy |
|---|---|
| C[SiH2]C1SC(Cl)=CCC1=O | 0.00 |
| C=CC(Cl)SC(=C=O)[SiH2]C | 0.74 |
| C[SiH2]C(=S)C(=O)C/C=C/Cl | 0.90 |
| C[SiH2]C1=C([O-])CC2C(Cl)[S+]12 | 1.35 |

| isomer | energy |
|---|---|
| CC/C=C/C(=S)OC | 0.00 |
| CCC1C=C(S)CO1 | 0.01 |
| COC1C=C(S)CC1 | 0.11 |
| CCC(C=C=S)OC | 0.85 |